Calculated relative energies of isomers, kJ/mol (gas phase, no zero-point energy; best shapes found; ±2 kJ/mol)

isomer,energy
N#CC1C=NCCC1,0
C=CCC(C#N)C=N,68
C=CCN/C=C/C#N,69
CC1CN1/C=C/C#N,116
C=C[C@H]1N[C@H]1C=C=N,229

isomer,energy
O=C1COC(CO)N1,0
NC1COC(=O)CO1,8
N=CCOC(=O)CO,39
N/C=C/OC(=O)CO,48
O[C@]12CO[C@H](CO1)N2,62
NC1COC(O)=CO1,98
NC(C=O)OCC=O,106
NC(CO)OC=C=O,167

isomer,energy
CC(=O)C(=O)C=C=O,0
CC(=O)C(O)=C=C=O,86
CC1(O)C(=O)C1=C=O,188

isomer,energy
CC1=CCCC1N,0
C=C(N)/C(C)=C\C,49
C=C[C@]1(C)C[C@H]1N,107
C=C[C@]1(C)[CH-][C@H]1[NH3+],403